Easiest reactions found, calculated (electronic energies, gas phase; products apart)

{"reactant": "C#CCC(O)(O)OC", "reactions_ev": [{"product": "C#CCC(=O)O.CO", "reaction_energy": 0.14, "barrier": 1.68, "error": 0.01, "type": "loss of methanol"}, {"product": "C#CCC(=O)OC.O", "reaction_energy": -0.05, "barrier": 1.75, "error": 0.02, "type": "loss of water"}, {"product": "C=C=C.COC(=O)O", "reaction_energy": -0.24, "barrier": 2.0, "error": 0.01}, {"product": "C#C/C=C(\\O)OC.O", "reaction_energy": 0.68, "barrier": 2.59, "error": 0.01, "type": "loss of water"}, {"product": "C#CC.COC(=O)O", "reaction_energy": -0.3, "barrier": 3.14, "error": 0.01}]}


{"reactant": "COC(O)(CN)CCN", "reactions_ev": [{"product": "CO.NCCC(=O)CN", "reaction_energy": 0.58, "barrier": 2.05, "error": 0.03, "type": "loss of methanol"}, {"product": "CO.NC/C=C(\\O)CN", "reaction_energy": 0.88, "barrier": 3.01, "error": 0.03, "type": "loss of methanol"}, {"product": "CCN.COC(=O)CN", "reaction_energy": 0.02, "barrier": 3.59, "error": 0.03}]}


{"reactant": "COC(C)(O)C(F)F", "reactions_ev": [{"product": "CC(=O)C(F)F.CO", "reaction_energy": 0.66, "barrier": 1.97, "error": 0.02, "type": "loss of methanol"}, {"product": "C=C(OC)C(F)F.O", "reaction_energy": 0.89, "barrier": 3.07, "error": 0.02, "type": "loss of water"}, {"product": "C=C(O)C(F)F.CO", "reaction_energy": 1.07, "barrier": 3.17, "error": 0.03, "type": "loss of methanol"}, {"product": "CC(O)=C(F)F.CO", "reaction_energy": 1.34, "barrier": 3.35, "error": 0.02, "type": "loss of methanol"}, {"product": "C.COC(=O)C(F)F", "reaction_energy": 0.16, "barrier": 3.61, "error": 0.03, "type": "loss of methane"}, {"product": "COC(C)=C(F)F.O", "reaction_energy": 1.3, "barrier": 3.85, "error": 0.03, "type": "loss of water"}]}


{"reactant": "C#CC(O)(CSC)OC", "reactions_ev": [{"product": "C#CC(=O)CSC.CO", "reaction_energy": 0.48, "barrier": 1.97, "error": 0.03, "type": "loss of methanol"}, {"product": "C=C=C(O)CSC.C=O", "reaction_energy": 0.61, "barrier": 2.11, "error": 0.03, "type": "loss of formaldehyde"}, {"product": "C#C.COC(=O)CSC", "reaction_energy": -0.09, "barrier": 2.72, "error": 0.03, "type": "loss of acetylene"}, {"product": "COC=C=C(O)CSC", "reaction_energy": -0.07, "barrier": 2.81, "error": 0.03, "type": "[1,3] shift of a group"}, {"product": "C=C1OC1(CSC)OC", "reaction_energy": 0.1, "barrier": 3.34, "error": 0.03}]}


{"reactant": "CC#CC(O)(CC(=O)O)OC", "reactions_ev": [{"product": "C=C(O)O.CC#CC(=O)OC", "reaction_energy": 1.15, "barrier": 1.92, "error": 0.02}, {"product": "CC#CC(=O)CC(=O)O.CO", "reaction_energy": 0.59, "barrier": 2.1, "error": 0.02, "type": "loss of methanol"}, {"product": "C=O.CC=C=C(O)CC(=O)O", "reaction_energy": 0.85, "barrier": 2.12, "error": 0.02, "type": "loss of formaldehyde"}, {"product": "C#CC.COC(=O)CC(=O)O", "reaction_energy": 0.03, "barrier": 2.85, "error": 0.02}, {"product": "C=C=C=C(O)CC(=O)O.CO", "reaction_energy": 1.39, "barrier": 3.0, "error": 0.02, "type": "loss of methanol"}, {"product": "COC1(O)C=C(C)OC(=O)C1", "reaction_energy": -0.88, "barrier": 3.51, "error": 0.02}]}


{"reactant": "COC(O)(CS(C)(=O)=O)P(C)C", "reactions_ev": [{"product": "CO.CP(C)C(=O)CS(C)(=O)=O", "reaction_energy": 0.35, "barrier": 1.86, "error": 0.04, "type": "loss of methanol"}, {"product": "C=S(=O)(O)CC(O)(OC)P(C)C", "reaction_energy": 1.98, "barrier": 2.71, "error": 0.04, "type": "[1,3] hydrogen shift"}, {"product": "COC(O)(C=S(C)(=O)O)P(C)C", "reaction_energy": 1.83, "barrier": 2.77, "error": 0.04, "type": "[1,3] hydrogen shift"}, {"product": "COC(CS(C)(=O)=O)=P(C)(C)O", "reaction_energy": 0.36, "barrier": 2.91, "error": 0.04, "type": "[1,2] shift of a group"}]}


{"reactant": "COC(O)(Cl)CC=O", "reactions_ev": [{"product": "COC(=O)CC=O.Cl", "reaction_energy": -0.09, "barrier": 0.83, "error": 0.02, "type": "loss of hydrogen chloride"}, {"product": "C=CO.COC(=O)Cl", "reaction_energy": 0.55, "barrier": 1.62, "error": 0.02}, {"product": "CO.O=CCC(=O)Cl", "reaction_energy": 0.56, "barrier": 2.02, "error": 0.02, "type": "loss of methanol"}, {"product": "CO.O=C/C=C(\\O)Cl", "reaction_energy": 0.68, "barrier": 2.45, "error": 0.02, "type": "loss of methanol"}, {"product": "CO[C@]1(Cl)C[C@@H](O)O1", "reaction_energy": 0.58, "barrier": 2.47, "error": 0.02}, {"product": "CO/C(Cl)=C\\C=O.O", "reaction_energy": 0.96, "barrier": 3.14, "error": 0.02, "type": "loss of water"}, {"product": "COC(O)(Cl)/C=C\\O", "reaction_energy": 0.39, "barrier": 3.41, "error": 0.02, "type": "[1,3] hydrogen shift"}]}


{"reactant": "COC(O)CN(C)C", "reactions_ev": [{"product": "CN(C)CC=O.CO", "reaction_energy": 0.7, "barrier": 2.05, "error": 0.02, "type": "loss of methanol"}, {"product": "CN(C)/C=C/O.CO", "reaction_energy": 1.01, "barrier": 3.32, "error": 0.02, "type": "loss of methanol"}, {"product": "CN(C)C.COC=O", "reaction_energy": 0.08, "barrier": 3.48, "error": 0.03}, {"product": "COC(=O)CN(C)C.[H][H]", "reaction_energy": 0.46, "barrier": 3.51, "error": 0.03, "type": "loss of hydrogen"}]}